Calculated reactions, lowest barriers found (gas phase, no zero-point energy; reactants and products apart; closed-shell steps only)

Reactions of C=C[C@@](C)(N)[C@@H](F)CC(C)=S
* C=CC(C)(N)/C=C/C(C)=S.F, reaction energy 11.4 ± 0.8 kcal/mol; barrier 58.0 ± 0.8 kcal/mol
* C=C[C@@](C)(N)[C@@H](F)CC(=C)S, reaction energy 5.1 ± 0.8 kcal/mol; barrier 61.3 ± 0.8 kcal/mol
* C=C.CC(=N)C(F)CC(C)=S, reaction energy 19.5 ± 0.8 kcal/mol; barrier 101.2 ± 0.8 kcal/mol
* C.C=CC(=N)C(F)CC(C)=S, reaction energy 15.4 ± 0.8 kcal/mol; barrier 102.2 ± 0.8 kcal/mol

Reactions of CC(F)C1C=C1.N=CSO
* C[C@@H](F)[C@H]1C[C@@H]1OSC=N, reaction energy -39.8 ± 0.7 kcal/mol; barrier 43.9 ± 0.8 kcal/mol
* C[C@@H](F)[C@@H]1C[C@@H]1OSC=N, reaction energy -39.1 ± 0.7 kcal/mol; barrier 44.9 ± 0.7 kcal/mol

Reactions of FC1OC=C(Cl)O1
* O=C(Cl)[C@@H]1O[C@H]1F, reaction energy 3.0 ± 0.5 kcal/mol; barrier 58.1 ± 0.5 kcal/mol
* F[C@@H]1O[C][C@@H](Cl)O1, reaction energy 38.4 ± 0.5 kcal/mol; barrier 63.8 ± 0.5 kcal/mol
* O=C[C@@]1(Cl)O[C@@H]1F, reaction energy 14.7 ± 0.5 kcal/mol; barrier 65.9 ± 2.1 kcal/mol
* FC1OC=[O+][C-]1Cl, reaction energy 46.5 ± 0.5 kcal/mol; barrier 66.0 ± 0.5 kcal/mol
* FC1=[O+][C-](Cl)CO1, reaction energy 53.4 ± 2.1 kcal/mol; barrier 77.0 ± 0.5 kcal/mol

Reactions of C#C/C(C)=C(/[SiH3])CO
* C=C1OCC([SiH3])=C1C, reaction energy -33.8 ± 0.6 kcal/mol; barrier 56.2 ± 0.6 kcal/mol
* C=C([SiH3])C(C)=C=CO, reaction energy -3.9 ± 0.6 kcal/mol; barrier 63.4 ± 0.6 kcal/mol
* C#CC(C)([SiH3])/C=C/O, reaction energy 1.7 ± 0.6 kcal/mol; barrier 68.9 ± 2.1 kcal/mol
* C#C[C@@H](C)[C@@]1([SiH3])CO1, reaction energy 15.7 ± 0.6 kcal/mol; barrier 72.5 ± 0.6 kcal/mol
* CC1=C=COCC1[SiH3], reaction energy 13.3 ± 0.6 kcal/mol; barrier 78.7 ± 0.6 kcal/mol
* C#C/C(C)=C/[SiH3].C=O, reaction energy 19.7 ± 0.6 kcal/mol; barrier 88.7 ± 0.6 kcal/mol

Reactions of N=COC(N)(CN)C(=O)F
* N/C=C(\N)C(=O)F.NC=O, reaction energy -11.5 ± 0.7 kcal/mol; barrier 27.9 ± 0.7 kcal/mol
* N[C@@H]1NC[C@](N)(C(=O)F)O1, reaction energy -7.6 ± 0.7 kcal/mol; barrier 46.4 ± 0.8 kcal/mol
* N=C=O.NC/C(N)=C(/O)F, reaction energy 10.9 ± 0.7 kcal/mol; barrier 54.3 ± 0.7 kcal/mol

Reactions of C=C(Cl)/C(C)=C\C(C)=C(\C)F
* CC1=CC(C)=C(Cl)CC1(C)F, reaction energy -27.7 ± 0.8 kcal/mol; barrier 27.5 ± 0.8 kcal/mol
* CC1=C(Cl)CC1/C(C)=C(/C)F, reaction energy 3.0 ± 0.8 kcal/mol; barrier 42.7 ± 0.8 kcal/mol
* C=C(Cl)[C@@]1(C)C=C(C)[C@]1(C)F, reaction energy 3.1 ± 0.8 kcal/mol; barrier 44.9 ± 0.8 kcal/mol

Reactions of C=C(CC)C/C=C(\N)ON
* C=CC(=N)ON.C=CCC, reaction energy 14.8 ± 0.7 kcal/mol; barrier 57.2 ± 0.7 kcal/mol
* C#CCC.C=CC(N)ON, reaction energy 39.7 ± 0.7 kcal/mol; barrier 78.2 ± 0.7 kcal/mol

Reactions of CC[C@H]1C[C@@H](O)C1
* C=C(CC)CCO, reaction energy -1.5 ± 0.3 kcal/mol; barrier 75.2 ± 0.3 kcal/mol
* CCC(C)CC=O, reaction energy -12.7 ± 0.3 kcal/mol; barrier 76.4 ± 0.3 kcal/mol